Computed activation energies (gas phase, no zero-point energy; closed-shell steps only; machine-learned potential, ±3 kJ/mol)

Reactions of FC#CC1(Br)NN1
→ Br.FC#CC1=NN1: activation energy 171 kJ/mol  (loss of hydrogen bromide)
→ FC(Br)=C=C1NN1: activation energy 205 kJ/mol  ([1,3] shift of a group)
→ F[C]C(Br)=C1NN1: activation energy 241 kJ/mol  ([1,2] shift of a group)
→ F/C=C1/N2NC12Br: activation energy 374 kJ/mol

Reactions of C=C(OCS)SC(C)(N)O
→ C=S.CC(=O)SC(C)(N)O: activation energy 106 kJ/mol
→ CC(=N)O.CC(=S)OCS: activation energy 109 kJ/mol
→ C=C(OCS)SC(C)=O.N: activation energy 171 kJ/mol  (loss of ammonia)
→ C=C(O)SC(C)(N)O.C=S: activation energy 206 kJ/mol